Easiest reactions found, calculated (electronic energies, gas phase; reactants and products apart; closed-shell steps only)

{
  "reactant": "NP(F)C(=O)N1OS1.ONC1=C(Cl)N=NN=C1",
  "reactions_ev": [
    {
      "product": "NP(F)[C@@](O)([C@H]1N=NN=C(Cl)/C1=N/O)N1OS1",
      "reaction_energy": 0.01,
      "barrier": 1.57,
      "error": 0.05,
      "type": "addition"
    },
    {
      "product": "NP(F)ONC1=C(Cl)N=NN=C1.O=CN1OS1",
      "reaction_energy": -0.78,
      "barrier": 2.5,
      "error": 0.05
    },
    {
      "product": "O=C(N1OS1)P(F)N[C@@H]1N=NN=C(Cl)[C@H]1NO",
      "reaction_energy": 0.52,
      "barrier": 3.0,
      "error": 0.05,
      "type": "addition"
    }
  ]
}

{
  "reactant": "CCC/C(C)=C(/O)OC",
  "reactions_ev": [
    {
      "product": "CCCC(C)=C=O.CO",
      "reaction_energy": 0.63,
      "barrier": 1.96,
      "error": 0.02,
      "type": "loss of methanol"
    },
    {
      "product": "CCCC(C)(C)C(=O)O",
      "reaction_energy": -1.71,
      "barrier": 2.04,
      "error": 0.09,
      "type": "[1,3] shift of a group"
    }
  ]
}

{
  "reactant": "CCP1=CC(O)=[NH+]C=1[S-]",
  "reactions_ev": [
    {
      "product": "CCP1=CC(O)=NC=1S",
      "reaction_energy": 0.3,
      "barrier": 1.74,
      "error": 0.03,
      "type": "[1,3] hydrogen shift"
    },
    {
      "product": "CCP1CC(=O)NC1=S",
      "reaction_energy": -0.75,
      "barrier": 2.38,
      "error": 0.03,
      "type": "[1,3] hydrogen shift"
    },
    {
      "product": "C=C.OC1C=PC(=S)N1",
      "reaction_energy": 1.54,
      "barrier": 2.56,
      "error": 0.03,
      "type": "loss of ethylene"
    },
    {
      "product": "CC/P(=C\\C#[O+])=C(/N)[S-]",
      "reaction_energy": 0.38,
      "barrier": 2.76,
      "error": 0.03
    },
    {
      "product": "CC/P(=C/C#[O+])=C(/N)[S-]",
      "reaction_energy": 0.37,
      "barrier": 2.76,
      "error": 0.03
    },
    {
      "product": "CCP1=CC([OH2+])=NC=1[S-]",
      "reaction_energy": 2.85,
      "barrier": 3.02,
      "error": 0.03,
      "type": "[1,3] hydrogen shift"
    }
  ]
}

{
  "reactant": "CC1=C(Cl)[C@@H](C)[C@@H]1F",
  "reactions_ev": [
    {
      "product": "C/C=C(Cl)/C(C)=C/F",
      "reaction_energy": -0.17,
      "barrier": 1.36,
      "error": 0.02,
      "type": "ring opening"
    },
    {
      "product": "CC1=CC(C)=C1Cl.F",
      "reaction_energy": 2.07,
      "barrier": 3.32,
      "error": 0.03,
      "type": "loss of hydrogen fluoride"
    },
    {
      "product": "CC1=C(Cl)[C@@H]1[C@@H](C)F",
      "reaction_energy": 1.18,
      "barrier": 3.9,
      "error": 0.03
    }
  ]
}

{
  "reactant": "O=C=NC1(F)CON1",
  "reactions_ev": [
    {
      "product": "O=C(F)/N=C1\\CON1",
      "reaction_energy": -0.1,
      "barrier": 1.42,
      "error": 0.02,
      "type": "[1,3] shift of a group"
    },
    {
      "product": "O=C1N=C(F)CON1",
      "reaction_energy": -0.69,
      "barrier": 1.5,
      "error": 0.02,
      "type": "[1,3] shift of a group"
    },
    {
      "product": "FC1=NOC1.N#CO",
      "reaction_energy": 1.68,
      "barrier": 1.97,
      "error": 0.02
    },
    {
      "product": "FC1=NOC1.N=C=O",
      "reaction_energy": 0.61,
      "barrier": 2.62,
      "error": 0.02,
      "type": "loss of isocyanic acid"
    }
  ]
}

{
  "reactant": "C/C=C/C(C)(F)C(C)(N)N",
  "reactions_ev": [
    {
      "product": "CC(=N)N.CC/C=C(/C)F",
      "reaction_energy": 0.45,
      "barrier": 2.46,
      "error": 0.03
    },
    {
      "product": "C=C/C=C(\\C)C(C)(N)N.F",
      "reaction_energy": 0.73,
      "barrier": 2.7,
      "error": 0.04,
      "type": "loss of hydrogen fluoride"
    },
    {
      "product": "C=C(N)N.CC/C=C(/C)F",
      "reaction_energy": 0.86,
      "barrier": 2.73,
      "error": 0.03
    },
    {
      "product": "C=C(N)N.CC/C=C(\\C)F",
      "reaction_energy": 0.91,
      "barrier": 2.76,
      "error": 0.03
    },
    {
      "product": "C=C(/C=C/C)C(C)(N)N.F",
      "reaction_energy": 0.73,
      "barrier": 2.82,
      "error": 0.03,
      "type": "loss of hydrogen fluoride"
    },
    {
      "product": "CC=C=C(C)C(C)(N)N.F",
      "reaction_energy": 1.19,
      "barrier": 2.82,
      "error": 0.03,
      "type": "loss of hydrogen fluoride"
    },
    {
      "product": "C/C=C/C(C)F.CC(=N)N",
      "reaction_energy": 0.5,
      "barrier": 3.17,
      "error": 0.03
    }
  ]
}